Computed reactions, easiest found (gas phase, no zero-point energy; products apart; from a machine-learned potential, ±0.8 kcal/mol)

Reactions of N[C@@]12C[C@@H]1C(Br)=C(F)C[C@@H]2Br
1. Br.N[C@]12C=CC(F)=C(Br)[C@H]1C2; barrier 47 kcal/mol, ΔE 16 kcal/mol  (loss of hydrogen bromide)
2. C[C@]1(N)C=C(Br)C(F)=C[C@@H]1Br; barrier 58 kcal/mol, ΔE -5 kcal/mol
3. N[C@H]1CC=C(Br)C(F)=C[C@@H]1Br; barrier 64 kcal/mol, ΔE -1 kcal/mol
4. N=C1CCC(Br)=C(F)CC1Br; barrier 87 kcal/mol, ΔE -6 kcal/mol
5. F.N[C@@]12C[C@@H]1C(Br)=C=C[C@@H]2Br; barrier 96 kcal/mol, ΔE 53 kcal/mol  (loss of hydrogen fluoride)